Computed reactions and barriers (gas phase, no zero-point energy; products apart; ±0.03 eV)

CC[C@]1(N)C[C@@H:1]([NH:2]C)[O:3][C@H]1F → CC[C@](N)(C/[CH:1]=[N:2]/C)[C@H](F)[OH:3] (rearrangement): broken C1–O3, N2–H4; formed O3–H4; energy change 0.37 eV; barrier 2.17 eV

CC[C@@:1]1([NH2:2])[C@H](F)O[C@H](NC)[CH2:3]1 → CC[C:1]1=[CH:3][C@@H](NC)O[C@H]1F.[NH3:2] (loss of ammonia): broken C1–N2, C3–H4; formed N2–H4; energy change 0.67 eV; barrier 3.05 eV

CN[C@@H]1C[C@]([CH2:1]C)([NH2:2])[C@H](F)O1 → CN[C@@H]1C[C@]([CH-:1]C)([NH3+:2])[C@H](F)O1 ([1,3] hydrogen shift): broken C1–H3; formed N2–H3; energy change 3.23 eV; barrier 3.34 eV

CN[C@@H]1C[C@@:2](N)([CH2:1]C)[C@H:3](F)O1 → CNC(C/[C:2](N)=[CH:1]\C)O[CH2:3]F (rearrangement): broken C1–H4, C2–C3; formed C3–H4; energy change 0.89 eV; barrier 4.19 eV

CN[C@@H]1C[C@:2]([CH2:1]C)([NH2:3])[C@H](F)O1 → CN[C@@H]1C[C:2](=[NH:3])[C@H](F)O1.C[CH3:1] (loss of ethane): broken C1–C2, N3–H4; formed C1–H4; energy change 0.94 eV; barrier 4.63 eV

CC1=C2CC2=C[NH:1][O:2]1 → CC(C1=C(C=[NH:1])C1)=[O:2] (ring opening): broken N1–O2; energy change -2.45 eV; barrier 0.03 eV